Computed reactions, easiest found (gas phase, electronic energies; products apart)

C=C(CC)OCCC=N

| product | reaction energy (kJ/mol) | barrier (kJ/mol) | kind |
|---|---|---|---|
| C=CC=N.CCC(C)=O | 8 ± 3 | 202 ± 3 |  |
| C=C(CC)OC/C=C\N | 7 ± 3 | 304 ± 3 | [1,3] hydrogen shift |
| CCC(=O)CCCC=N | -77 ± 3 | 321 ± 9 | [1,3] shift of a group |
| C=CCC.N=CCC=O | 56 ± 3 | 343 ± 3 |  |
| C=COC(=C)CC.C=N | 122 ± 3 | 352 ± 9 |  |
| CCC1CN=CCCO1 | -30 ± 3 | 419 ± 3 |  |
| C#N.C=C(CC)OCC | 34 ± 3 | 429 ± 3 | loss of hydrogen cyanide |

* * *

CCCC#CCCNC

| product | reaction energy (kJ/mol) | barrier (kJ/mol) | kind |
|---|---|---|---|
| C=C=CCCC.C=NC | 93 ± 3 | 215 ± 3 |  |
| C=C.C=C=CCCNC | 124 ± 3 | 261 ± 3 | loss of ethylene |
| C=CC#CCCC.CN | 72 ± 3 | 263 ± 3 | loss of methylamine |
| CCC/C=C1\CCN1C | -36 ± 3 | 310 ± 3 |  |
| C=NC.CC#CCCC | 77 ± 3 | 321 ± 9 |  |